[R]C=C=C ([1,2] hydrogen shift): computed barriers for 5 substituents R (gas phase, electronic energies; closed-shell steps only; lowest routes found; machine-learned potential)

R = chloro: C=C=CCl → C=C[C]Cl

| R | barrier (kcal/mol) | reaction energy (kcal/mol) |
|---|---|---|
| dimethylamino | 53.6 ± 0.4 | +16.3 ± 0.4 |
| methylthio | 55.9 ± 0.3 | +28.9 ± 0.4 |
| dimethylphosphino | 60.3 ± 0.5 | +37.7 ± 0.5 |
| chloro | 63.5 ± 0.3 | +40.5 ± 2.0 |
| fluoro | 63.9 ± 0.3 | +35.2 ± 0.3 |